Calculated relative energies of isomers, kJ/mol (gas phase, no zero-point energy; best shapes found; ±1.5 kJ/mol)

| isomer | energy |
|---|---|
| N=CC=C=O | 0 |
| NC=C=C=O | 29 |
| O=C1C=CN1 | 43 |
| O=CC1C=N1 | 114 |
| N=CC#CO | 143 |